Isomers by computed energy, kcal/mol (electronic energies, gas phase; best shapes found; ±0.6 kcal/mol)

CN[C@@](O)(F)[C@@H](C)SN=O < CN[C@@](F)(SN=O)[C@H](C)O < CN[C@@](F)(S)[C@H](C)ON=O < CN[C@@]1(F)SN(O)O[C@H]1C
0.0, 11.1, 17.8, 34.6

O=C(F)/C=C\C(=O)F < O=C(F)C=C=C(O)F < O=C(F)C1=CC1(O)F < OC(F)=C=C=C(O)F
0.0, 36.1, 47.6, 70.0

C=C(C)/C(F)=C/C#CN < C=C(C)/C(F)=C\C#CN < CC1=C(F)C(N)=C=CC1 < CC1=C(F)C(C#CN)C1 < C[C@@H]1C[C@H]2C(=C=N)[C@@]12F < C[C@@]12C[C@H]3[C@]1(F)[C@]32[C]N
0.0, 1.4, 3.3, 11.7, 19.5, 67.8

C=C(F)CC(=C=O)C1=CC1 < C=C(F)COC=C=C1C=C1 < C=C(F)COC#CC1=CC1
0.0, 41.1, 42.7